Calculated reactions, lowest barriers found (gas phase, no zero-point energy; reactants and products apart; closed-shell steps only; from a machine-learned potential)

BrCCC1=NC1.OC1=NCC1Br
* O[C@@]1(N2C/C2=C\CBr)NC[C@H]1Br, barrier 29.9 ± 0.8 kcal/mol, ΔE -12.0 ± 0.8 kcal/mol  (addition)
* O[C@@]1([C@@]2(CCBr)CN2)N=C[C@H]1Br, barrier 34.7 ± 0.8 kcal/mol, ΔE -24.0 ± 0.8 kcal/mol  (addition)
* O[C@@]1(N2C=C2CCBr)NC[C@H]1Br, barrier 40.3 ± 0.8 kcal/mol, ΔE 15.4 ± 0.8 kcal/mol  (addition)
* C/N=C(/CCBr)OC1=NCC1Br, barrier 41.5 ± 0.8 kcal/mol, ΔE -35.8 ± 0.8 kcal/mol

COC(C)(OC)C(=O)C#N
* C=O.CO/C(C)=C(/O)C#N, barrier 52.8 ± 0.7 kcal/mol, ΔE 19.7 ± 0.7 kcal/mol  (loss of formaldehyde)
* C=O.CO/C(C)=C(\O)C#N, barrier 54.1 ± 0.8 kcal/mol, ΔE 15.8 ± 0.7 kcal/mol  (loss of formaldehyde)
* CC(=O)C(=O)C#N.COC, barrier 71.5 ± 0.7 kcal/mol, ΔE 12.0 ± 0.7 kcal/mol
* C=C(OC)OC.N=C=C=O, barrier 72.7 ± 0.7 kcal/mol, ΔE 64.5 ± 0.8 kcal/mol
* COC1(OC)CC1(O)C#N, barrier 77.0 ± 2.1 kcal/mol, ΔE 17.7 ± 0.7 kcal/mol

BrC(Br)C1CC1.CC(=C=S)N=O
* C/C(=N/O)C(=S)C1(C(Br)Br)CC1, barrier 33.2 ± 0.8 kcal/mol, ΔE -39.8 ± 0.8 kcal/mol  (addition)
* C/C(=N/O)C(=S)C(Br)(Br)C1CC1, barrier 35.5 ± 0.9 kcal/mol, ΔE -33.3 ± 0.8 kcal/mol  (addition)
* C[C@@](N=O)(C(=S)Br)[C@H](Br)C1CC1, barrier 40.2 ± 2.2 kcal/mol, ΔE -21.4 ± 0.9 kcal/mol

NC(=O)C(N)=C(N)N
* N=C(N)/C(N)=C(/N)O, barrier 10.6 ± 0.6 kcal/mol, ΔE 10.0 ± 0.6 kcal/mol  ([1,5] hydrogen shift)
* N=C(O)C(N)=C(N)N, barrier 43.5 ± 0.6 kcal/mol, ΔE 14.6 ± 0.6 kcal/mol  ([1,3] hydrogen shift)
* N=C([NH3+])/C(N)=C(/N)[O-], barrier 50.8 ± 0.6 kcal/mol, ΔE 31.1 ± 0.6 kcal/mol  ([1,3] hydrogen shift)

CC[C@@H]1C[C@H]1N=C=C=O
* CC/C=C/C=N\C=C=O, barrier 33.5 ± 2.1 kcal/mol, ΔE -29.9 ± 0.6 kcal/mol

C=C=NCC(C)(S)ON
* CC1=NCC(C)(ON)S1, barrier 31.4 ± 0.6 kcal/mol, ΔE -36.0 ± 0.6 kcal/mol
* C=C=NCC(C)=S.NO, barrier 41.0 ± 0.6 kcal/mol, ΔE 17.2 ± 0.7 kcal/mol
* C=C1NCC(C)(ON)S1, barrier 44.1 ± 0.6 kcal/mol, ΔE -21.7 ± 0.6 kcal/mol
* C.C=C=NCC(=S)ON, barrier 90.5 ± 2.1 kcal/mol, ΔE 11.0 ± 0.6 kcal/mol  (loss of methane)

N=NN(Cl)C(CN)CO
* Cl.N#[N+][N-]C(CN)CO, barrier 17.9 ± 0.6 kcal/mol, ΔE -22.4 ± 0.6 kcal/mol  (loss of hydrogen chloride)
* N#N.NCC(CO)NCl, barrier 24.9 ± 0.7 kcal/mol, ΔE -60.8 ± 0.6 kcal/mol  (loss of nitrogen)
* N=NN(CO)C(Cl)CN, barrier 67.6 ± 0.7 kcal/mol, ΔE -27.7 ± 0.6 kcal/mol

CN1BOCCC1(C)C
* BN(C)C(C)(C)CC=O, barrier 75.3 ± 0.6 kcal/mol, ΔE 48.1 ± 0.6 kcal/mol
* CNBOCC=C(C)C, barrier 83.8 ± 0.6 kcal/mol, ΔE 16.3 ± 0.6 kcal/mol
* C=CC(C)(C)N(C)BO, barrier 84.5 ± 0.6 kcal/mol, ΔE 12.8 ± 0.6 kcal/mol
* CN=BOCCC(C)C, barrier 94.0 ± 0.7 kcal/mol, ΔE 28.6 ± 0.6 kcal/mol
* CCC(C)(C)N(C)B=O, barrier 100.3 ± 0.6 kcal/mol, ΔE 1.4 ± 0.6 kcal/mol